Calculated reaction energies (gas phase, no zero-point energy; reactants and products apart; ±2 kJ/mol)

CC(=C=O)/C(C=[O:1])=N/[OH:2] → CC(=C=O)/C(=C/[OH:1])N=[O:2] ([1,5] hydrogen shift): broken O2–H3; formed O1–H3; reaction energy 79 kJ/mol

CC(=C=O)/C(C=O)=[N:1]/[OH:2] → CC(=C=O)/C(C=O)=[NH+:1]/[O-:2] ([1,2] hydrogen shift): broken O2–H3; formed N1–H3; reaction energy 39 kJ/mol

CC(=C=O)/[C:1]([CH:2]=O)=[N:3]/[OH:4] → CC(=C=O)[C:1]#[N:3].[O+]#[C-:2].[OH2:4] (fragmentation): broken C1–C2, C2–H5, N3–O4; formed O4–H5; reaction energy -109 kJ/mol

O=[C:2]=C(/C(=N/O)[CH:3]=[O:4])[CH3:1] → O=[C:2]1C(=[CH2:1])/C(=N/O)[CH2:3][O:4]1 (rearrangement): broken C1–H5; formed C2–O4, C3–H5; reaction energy -79 kJ/mol

C[S+:4](C)[CH2-:3].[SiH3][CH:2]=[CH2:1] → C[S:4]C.[SiH3][CH:2]1[CH2:1][CH2:3]1 (exchange): broken C3–S4; formed C1–C3, C2–C3; reaction energy -202 kJ/mol

C[S+]([CH2-:3])[CH3:4].[SiH3][CH:2]=[CH2:1] → C[S+]([CH2:3][CH:2]([SiH3])[CH3:1])[CH2-:4] (addition): broken C4–H5; formed C1–H5, C2–C3; reaction energy -103 kJ/mol

N#[C:3][P:4]1CC[NH:5]1.NC1C[SiH2:2][CH2:1]1 → N#[CH:3].NC1C[SiH2:2][N:5]2CC[P:4]2[CH2:1]1 (exchange): broken C1–Si2, C3–P4, N5–H6; formed C1–P4, Si2–N5, C3–H6; reaction energy -110 kJ/mol

C1CP([C:3]#[N:2])N1.C1[SiH2]CC1[NH2:1] → C1CP([C:3]([NH:1]C2C[SiH2]C2)=[NH:2])N1 (addition): broken N1–H4; formed N1–C3, H4–N2; reaction energy -47 kJ/mol

C=C(N)C(/C(=C\[OH:2])CC)=[C:1]=C → C=C(N)/C(=C(/C=[O:2])CC)[CH:1]=C ([1,5] hydrogen shift): broken O2–H3; formed C1–H3; reaction energy -76 kJ/mol

C=C(N)[C:2](=[C:1]=C)/[C:3](=C\[OH:4])CC → C=C(N)[C@@H:2]1[C:1](=C)[C@:3]1(C=[O:4])CC (rearrangement): broken O4–H5; formed C1–C3, C2–H5; reaction energy -9 kJ/mol

FC[S:3][CH:2]1C=C1[OH:1] → C1=[CH:2]C1=[O:1].FC[SH:3] (fragmentation): broken O1–H4, C2–S3; formed S3–H4; reaction energy 45 kJ/mol

OC1=[CH:1][CH:2]1[S:3][CH2:4]F → F[CH:4]=[S:3].OC1=[CH:2][CH2:1]1 (fragmentation): broken C2–S3, C4–H5; formed C1–H5; reaction energy 98 kJ/mol

O[C:1]1=C[CH:2]1[S:3][CH2:4]F → F[CH:4]=[S:3].O[CH:1]1C=[CH:2]1 (fragmentation): broken C2–S3, C4–H5; formed C1–H5; reaction energy 90 kJ/mol

FCS[CH:3]1C=[C:2]1[OH:1] → FCS[CH2:3]C=[C:2]=[O:1] (rearrangement): broken O1–H4, C2–C3; formed C3–H4; reaction energy -154 kJ/mol

FCSC1C([OH:1])=[CH:2]1 → FCSC1C(=[O:1])[CH2:2]1 (rearrangement): broken O1–H3; formed C2–H3; reaction energy -70 kJ/mol

C/N=C(\C)[S:1][CH2:2][SH:3] → C/N=C(\C)[SH:1].[CH2:2]=[S:3] (fragmentation): broken S1–C2, S3–H4; formed S1–H4; reaction energy 118 kJ/mol

C/C(=[N:1]\C)[S:2][CH2:3]S → CC([N:1](C)[CH2:3]S)=[S:2] ([1,3] shift of a group): broken S2–C3; formed N1–C3; reaction energy -31 kJ/mol